Computed barriers and reaction energies (gas phase, electronic energies; reactants and products apart; from a machine-learned potential, ±4 kJ/mol)

C[CH:1]=[C:2]1COC1.O=C(F)[C:3]#C[OH:4] → C[CH:1]([CH:2]1COC1)[C:3](=C=[O:4])C(=O)F (addition): broken O4-H5; formed C1-C3, C2-H5; barrier 49 kJ/mol   energy change -270 kJ/mol

CC=C1COC1.O=C(F)[C:1]#C[OH:2] → CC=C1COC1.O=C(F)[CH:1]=C=[O:2] (hydrogen shift, carried by another molecule): broken O2-H3; formed C1-H3; barrier 114 kJ/mol   energy change -160 kJ/mol

C[CH:1]=[C:2]1COC1.O=C(F)C#C[OH:3] → C[CH:1]([CH:2]1COC1)[O:3]C#CC(=O)F (addition): broken O3-H4; formed C1-O3, C2-H4; barrier 142 kJ/mol   energy change -89 kJ/mol

C=CC(C)[N:3]=[O:4].SCCC([OH:1])=[S:2] → C=CC(C)[NH:3][O:4][S:2]C(CCS)=[O:1] (addition): broken O1-H5; formed S2-O4, H5-N3; barrier 81 kJ/mol   energy change -43 kJ/mol

C[CH:4](C=[CH2:3])N=O.O[C:1](CCS)=[S:2] → C/[C:4](=C/[CH2:3][S:2][CH:1](O)CCS)N=O (addition): broken C4-H5; formed C1-H5, S2-C3; barrier 135 kJ/mol   energy change -56 kJ/mol

CC(N=O)[CH:3]=[CH2:2].OC(=S)CC[SH:1] → CC(N=O)[CH2:3][CH2:2][S:1]CCC(O)=S (addition): broken S1-H4; formed S1-C2, H4-C3; barrier 225 kJ/mol   energy change -80 kJ/mol